Lowest calculated barriers found (gas phase, no zero-point energy; reactants and products apart; ±0.8 kcal/mol)

reactant: CN(C)NC(=O)NS(C)(=O)=O
product: CN(C)N/C(O)=N\S(C)(=O)=O
barrier: 39.8 kcal/mol
reaction energy: +7.2 kcal/mol

reactant: CN(C)NC(=O)NS(C)(=O)=O
product: CN(C)NC(=O)N=S(C)(=O)O
barrier: 45.1 kcal/mol
reaction energy: +22.2 kcal/mol

reactant: CN(C)NC(=O)NS(C)(=O)=O
product: CN(C)N=C=O.CS(=N)(=O)O
barrier: 47.2 kcal/mol
reaction energy: +49.5 kcal/mol

reactant: CN(C)NC(=O)NS(C)(=O)=O
product: CN(C)N=C=O.CS(N)(=O)=O
barrier: 52.8 kcal/mol
reaction energy: +24.9 kcal/mol

reactant: CN(C)NC(=O)NS(C)(=O)=O
product: C=S(=O)(O)NC(=O)NN(C)C
barrier: 71.0 kcal/mol
reaction energy: +47.5 kcal/mol

* * *

reactant: C/C=C/N(COC)C(C)N
product: CC/C=N\COC.CC=N
barrier: 53.5 kcal/mol
reaction energy: +18.5 kcal/mol

reactant: C/C=C/N(COC)C(C)N
product: C=CN.CC/C=N\COC
barrier: 56.6 kcal/mol
reaction energy: +21.5 kcal/mol

reactant: C/C=C/N(COC)C(C)N
product: C/C=C/NCOC.CC=N
barrier: 62.5 kcal/mol
reaction energy: +17.8 kcal/mol

reactant: C/C=C/N(COC)C(C)N
product: COC/N=C/[C@H](C)[C@@H](C)N
barrier: 68.9 kcal/mol
reaction energy: -3.5 kcal/mol

* * *

reactant: BC(=C)NCO.NC=C=C=C=S
product: NC1[BH2-]/C(=[NH+]\CO)CC(=S)C#C1
barrier: 7.7 kcal/mol
reaction energy: -24.1 kcal/mol